Lowest calculated barriers found (gas phase, no zero-point energy; products apart; closed-shell steps only; from a machine-learned potential, ±0.4 kcal/mol)

reaction, reaction energy, barrier (kcal/mol)
C=CC=C=C(C)C(C)(C)O>>C/C=C\C1=C(C(C)(C)O)C1  +17.0  63.1
C=CC=C=C(C)C(C)(C)O>>CC/C=C\C#CC(C)(C)O  +1.8  81.5
C=CC=C=C(C)C(C)(C)O>>C=CC=C=CC.CC(C)=O  +12.2  84.2